Calculated start, saddle point and product (electronic energies, gas phase; ±3 kJ/mol)

C=C(C)CC(=O)CS(C)=O → C=C(C)C/C([O-])=C/[S+](C)O ([1,3] hydrogen shift)

Start (Å)
C 0.99 -0.42 -0.87
C 0.53 1.02 -1.04
O 0.23 1.44 -2.13
C 0.51 1.88 0.21
S -0.07 -1.51 -1.85
C 0.76 -3.03 -1.36
O -1.39 -1.52 -1.17
C -0.44 1.34 1.25
C -1.87 1.21 0.83
C -0.00 1.01 2.47
H 0.94 -0.75 0.17
H 2.01 -0.51 -1.25
H 0.22 2.88 -0.10
H 1.52 1.91 0.61
H 1.78 -3.02 -1.72
H 0.21 -3.84 -1.82
H 0.72 -3.11 -0.28
H -1.98 0.45 0.06
H -2.50 0.95 1.67
H -2.23 2.15 0.40
H -0.69 0.64 3.22
H 1.04 1.10 2.74

Saddle point (Å), 179 kJ/mol above the start
C -0.05 -0.44 -0.87
C 0.20 0.97 -1.18
O 0.18 1.41 -2.32
C 0.44 1.93 -0.01
S -0.20 -1.45 -2.30
C 0.18 -3.04 -1.57
O -1.77 -1.36 -2.20
C 0.35 1.36 1.37
C -1.03 1.14 1.92
C 1.45 1.09 2.08
H -1.47 -0.74 -1.15
H 0.45 -0.88 -0.02
H -0.28 2.74 -0.15
H 1.43 2.36 -0.19
H 1.26 -3.11 -1.45
H -0.18 -3.80 -2.25
H -0.32 -3.11 -0.61
H -1.61 0.48 1.27
H -0.99 0.69 2.92
H -1.57 2.08 1.99
H 1.39 0.68 3.08
H 2.43 1.28 1.68

Product (Å), +67 kJ/mol from the start
C 0.29 -0.47 -0.85
C 0.06 0.94 -0.95
O -0.64 1.45 -1.83
C 0.73 1.81 0.11
S -0.27 -1.34 -2.13
C 0.46 -2.94 -1.86
O -1.83 -1.96 -1.88
C 0.35 1.41 1.51
C -1.11 1.54 1.85
C 1.25 0.95 2.38
H -2.43 -1.24 -2.12
H 0.64 -0.96 0.05
H 0.42 2.84 -0.09
H 1.81 1.74 -0.01
H 1.53 -2.84 -1.99
H 0.03 -3.62 -2.58
H 0.21 -3.26 -0.85
H -1.72 0.94 1.17
H -1.31 1.21 2.87
H -1.44 2.57 1.74
H 0.96 0.66 3.38
H 2.29 0.87 2.11

Bond lengths, start to saddle to product (Å; atoms in order): C1–H11 1.09, 1.47, 3.10; O7–H11 2.79, 1.26, 0.97